Isomers by computed energy, kJ/mol (electronic energies, gas phase; best shapes found; from a machine-learned potential, ±3 kJ/mol)

isomer,energy
C=C(/C=N/CN)CBr,0
NCN1C=C(CBr)C1,78
BrC[C@@H]1CN2CN[C@@H]12,114

isomer,energy
CC1(F)CC(=O)CC=C1S,0
CC1(F)CC(=O)CCC1=S,2
CC1(F)CC(O)=CC=C1S,32
CC(C)(F)/C(S)=C\C=C=O,107
C/C=C(/S)C(C)(F)C=C=O,122
C=C(O)C/C=C(/S)C(=C)F,150

isomer,energy
C=CCCC/N=C/OCC,0
C=C/C=C/CNCOCC,48
C=CCC(CN=C)OCC,59
C=CCC1CN1COCC,102

isomer,energy
C/C(C=O)=C(/C)CN,0
CC1=COCC1CN,4
C[C@@]1(C=O)C[C@H]1CN,26
C[C@@]1(C=O)C[C@@H]1CN,27